[1,3] shift of a group, calculated (electronic energies, gas phase; closed-shell steps only)

reaction energy, barrier in kJ/mol
- C[C@@H]1NCO[C@]1(N)C#CCl → CC1NCOC(Cl)=C=C1N: -1 ± 3, 206 ± 3
- COC(CCl)=C1[C@@H](C)[C@@H]1C → C[C@H]1[C@H](C)C1(C)C(=O)CCl: -129 ± 3, 312 ± 3
- C#C[C@@]1(F)O[C@@H]1C=O → O=CC1OC=C=C1F: 52 ± 3, 270 ± 2
- CC(C)=CSN1C=CCC1 → CC(C)=CSC1C=NCC1: -60 ± 3, 167 ± 9
- COC(=S)SC(C)C → CSC(=O)SC(C)C: -70 ± 2, 199 ± 2
- COB(N)C1CC1=O → CO[B-]1=CCC(=O)[NH2+]1: 65 ± 2, 152 ± 2